Isomers, calculated energies in kJ/mol (electronic energies, gas phase; best shapes found; ±3 kJ/mol)

| isomer | energy |
|---|---|
| CNC(C)(CN)OC(C)=O | 0 |
| C[C@@]1(O)CN[C@@](C)(CN)O1 | 2 |
| CC(=O)CNC(C)(O)CN | 24 |
| C=C(CN)NCC(C)(O)O | 56 |

| isomer | energy |
|---|---|
| CS(=O)(=O)/C=C/C=C/CCO | 0 |
| CS(=O)(=O)C1C=C(CCO)C1 | 29 |
| CS(=O)(=O)[C@H]1[C@@H]2[C@@H](CCO)[C@@H]21 | 116 |
| C=S(=O)(O)C1C2C(CCO)C21 | 308 |
| CS(=O)(O)=C1C2C(CCO)C12 | 356 |

| isomer | energy |
|---|---|
| C[C@@H]1[C@H](C=N)OC[C@@H]1C | 0 |
| C[C@@H]1/C(=C\N)OC[C@@H]1C | 4 |
| C[C@@H]1[C@]2(CN)OC[C@]12C | 135 |

| isomer | energy |
|---|---|
| C#C/C=C/C=C/c1ccccc1 | 0 |
| C#CC1C=C(c2ccccc2)C1 | 52 |
| C#C[C@H]1[C@@H]2[C@@H](c3ccccc3)[C@H]12 | 135 |

| isomer | energy |
|---|---|
| CC1=NC(N)=CC1(C)C | 0 |
| CC(=N)C(C)(C)C=C=N | 116 |
| CC(=N)C(C)(C)C#CN | 166 |
| CC1(C)C(=C=N)C1(C)N | 207 |

| isomer | energy |
|---|---|
| ClC1CC=CC1 | 0 |
| C=C/C=C/CCl | 62 |
| C=C/C=C\CCl | 68 |
| C=C[C@@H]1C[C@@H]1Cl | 109 |
| Cl[C@@H]1C[C@@H]2C[C@@H]21 | 115 |
| ClC[C@@H]1[C@H]2C[C@@H]12 | 176 |
| C[C@H]1[C@@H]2[C@@H](Cl)[C@H]12 | 179 |
| CC1=CC1CCl | 185 |
| ClCCC1=CC1 | 202 |